Loss of formaldehyde, calculated reaction energy (gas phase, no zero-point energy; products apart; closed-shell steps only; machine-learned potential)

reaction energy in kcal/mol
C=C(COC)COCC>>C=C(C)COCC.C=O  7.4 ± 0.4
C=NC#CC(O)OC>>C=NC=C=CO.C=O  11.4 ± 0.6
COC(C)C(F)=C(S)S>>C/C=C(\F)C(S)S.C=O  12.4 ± 0.6
COC1(C(C)=O)C=NO1>>C=O.CC(=O)C1=CNO1  24.2 ± 0.6
CP/C(=C\O)NCO>>C=O.CP/C(N)=C\O  18.6 ± 0.6
C/C(CF)=C(\C)OC=O>>C=O.CC(=O)/C(C)=C/F  22.9 ± 0.6
C=C=C(OC)C(=C)C1CC1>>C=C(C#CC)C1CC1.C=O  9.8 ± 0.4
CP/C(=C\O)NCO>>C=O.CPC(=N)CO  17.3 ± 0.6
C/C=C(\C)C(C)CO>>C/C=C(\C)CC.C=O  20.6 ± 0.3
CC1(CO)CSC(=O)C1>>C=O.CC1CSC(=O)C1  20.4 ± 0.6
CN(O)C(CO)CC(N)=S>>C=O.CN(O)CCC(N)=S  20.3 ± 0.7
CNC(N)=C=C(C)CO>>C=O.CC=C=C(N)NC  20.9 ± 0.6